Lowest calculated barriers found (electronic energies, gas phase; relative to separate molecules; products apart, ions in contact)

reaction, barrier, reaction energy (kcal/mol)
CONC(N)=C=CO >> C=O.N=C(N)/C=C/O  27.6 ± 0.6  -50.5 ± 0.6
CONC(N)=C=CO >> C=O.N=C(N)/C=C\O  29.9 ± 0.6  -60.2 ± 0.6
CONC(N)=C=CO >> C#C/C(N)=N/OC.O  31.5 ± 0.6  -3.9 ± 0.6
CONC(N)=C=CO >> CO/N=C(N)/C=C/O  35.6 ± 0.6  -36.4 ± 0.6
CC(=O)C(=O)F.FC1=CC(Cl)O1 >> C[C@](O)(C(=O)F)[C@]1(F)C=C(Cl)O1  46.3 ± 0.8  -20.2 ± 0.8
CC(=O)C(=O)F.FC1=CC(Cl)O1 >> CC(=O)[C@H](F)O[C@]1(F)C=C(Cl)O1  53.3 ± 0.8  -5.8 ± 0.8
C=NSC(=C)[BH2-][O+]1OCC1C >> BOC(C)C[O-].C=C=[S+]N=C  13.5 ± 2.1  1.6 ± 2.1
C=C(N)C(CO)C1CC1 >> C/C(N)=C/C1CC1.C=O  35.6 ± 0.6  17.6 ± 0.6
C=C(N)C(CO)C1CC1 >> C/C(N)=C/CO.C1=CC1  70.5 ± 0.6  49.2 ± 0.6
C=C(N)C(CO)C1CC1 >> C=C(N)C(/C=C/C)CO  72.2 ± 2.1  -6.1 ± 0.6
C=C(N)C(CO)C1CC1 >> C=C(N)C(=C)C1CC1.O  72.2 ± 0.6  8.9 ± 0.6
C=C(N)C(CO)C1CC1 >> C=C([NH3+])[C-](CO)C1CC1  76.8 ± 0.6  55.9 ± 0.6
C=C(N)C(CO)C1CC1 >> N[C@H]1COC[C@@H]1C1CC1  87.5 ± 0.7  -1.9 ± 0.6
C=C(N)C(CO)C1CC1 >> C=C(N)CC1CC1.C=O  93.0 ± 0.6  19.5 ± 0.6
CNCC1=CCC(O)N1C >> CNC/C(=C/CC=O)NC  39.8 ± 0.7  7.8 ± 0.7
CNCC1=CCC(O)N1C >> C/N=C(/CCC=O)CNC  41.2 ± 0.7  4.7 ± 0.7
CNCC1=CCC(O)N1C >> CNCC1=[N+](C)[C-](O)CC1  63.8 ± 0.7  33.3 ± 0.7
CNCC1=CCC(O)N1C >> CN/C=C1\[CH-]CC(O)[NH+]1C  78.0 ± 0.7  53.0 ± 0.7
C=C(CC(O)Br)/C(N)=C(/C)O >> CC(=O)/C(N)=C(\C)CC(O)Br  24.9 ± 0.8  -11.1 ± 0.8
C=C(CC(O)Br)/C(N)=C(/C)O >> C=C=C(N)C(C)=O.CC(O)Br  76.2 ± 0.8  22.6 ± 0.8
C=C(CC(O)Br)/C(N)=C(/C)O >> C.C=C(CC(O)Br)C(N)=C=O  94.9 ± 0.8  22.1 ± 0.8